Substituent effects on [R]c1ccon1, calculated (gas phase, no zero-point energy; closed-shell steps only; lowest routes found; machine-learned potential, ±2 kJ/mol)

R = acetyl: CC(=O)c1ccon1 → CC(=O)C1=C=CON1

barrier, reaction energy (kJ/mol)
cyanomethyl: 463, 247
acetyl: 483, 247
acetoxy: 443, 230
fluoro: 460, 243
ethyl: 448, 252
tert-butyl: 445, 248
methoxycarbonyl: 474, 253
dimethylamino: 440, 224
propargyl: 458, 244
chloromethyl: 456, 246
amino: 446, 233